Loss of isocyanic acid: 8 computed examples (gas phase, no zero-point energy; products apart, ions in contact; closed-shell steps only; from a machine-learned potential)

(barrier, reaction energy; kcal/mol)
- O=C=NO[C@H]1[C@H]2N[C@H]21 → N=C=O.O=CC1C=N1: 34.1 ± 2.1, -60.8 ± 0.6
- CC/C(=C/S)C(N)=O → CC/C=C/S.N=C=O: 74.6 ± 0.6, 19.9 ± 0.6
- CC(C)=CC(CCl)OC#N → CC(C)=C=CCCl.N=C=O: 44.1 ± 0.7, 4.1 ± 0.7
- CC(C)=CC(CCl)OC#N → CC(C)=C/C=C\Cl.N=C=O: 29.5 ± 0.7, -11.0 ± 0.7
- CC/C(=C\CC(=N)O)OC → C=CC(CC)OC.N=C=O: 56.4 ± 0.7, 11.5 ± 0.7
- N=C(O)N1CCCO1 → C1CNOC1.N=C=O: 42.4 ± 0.6, 7.2 ± 0.6
- NC(=O)C[O-] → N=C=O.[CH2-]O: 60.7 ± 2.0, 59.2 ± 2.0
- CP(C)C1NO1 → CPC.N=C=O: 34.6 ± 2.0, -52.8 ± 0.4